CO/C=C\CCl with 7 partners: lowest calculated barriers found (gas phase, electronic energies; reactants and products apart; closed-shell steps only; ±0.6 kcal/mol)

hydrogen bromide: COC(Br)CCCl, barrier 14.3 kcal/mol, ΔE -24.1 kcal/mol
formonitrile oxide: CO[C@@H]1C=NO[C@@H]1CCl, barrier 15.6 kcal/mol, ΔE -42.6 kcal/mol
hydrogen chloride: COC(Cl)CCCl, barrier 19.5 kcal/mol, ΔE -22.0 kcal/mol
1-methoxybutadiene: CO[C@@H]1C=CC[C@@H](OC)[C@H]1CCl, barrier 25.6 kcal/mol, ΔE -39.7 kcal/mol
hydrazine: COC(CCCl)NN, barrier 44.9 kcal/mol, ΔE -24.6 kcal/mol
hydroxylamine: COC(CCCl)NO, barrier 50.7 kcal/mol, ΔE -23.5 kcal/mol
methanol: COC.O/C=C\CCl, barrier 69.4 kcal/mol, ΔE -2.0 kcal/mol